Computed reactions and barriers (gas phase, electronic energies; relative to separate molecules; products apart, ions in contact; closed-shell steps only)

NC=[C:1]=C(O)[S:2][CH2:3][OH:4]>>N/C=[CH:1]\C(O)=[S:2].[CH2:3]=[O:4]
broken S2–C3, O4–H5; formed C1–H5
reaction energy -0.98 ± 0.02 eV   activation energy 0.75 ± 0.02 eV

NC=[C:1]=C(O)[S:2][CH2:3][OH:4]>>N/C=[CH:1]/C(O)=[S:2].[CH2:3]=[O:4]
broken S2–C3, O4–H5; formed C1–H5
reaction energy -0.79 ± 0.02 eV   activation energy 0.81 ± 0.02 eV

OCSC(=C=C[NH2:1])[OH:2]>>OCSC(=C=C[NH3+:1])[O-:2]
broken O2–H3; formed N1–H3
reaction energy 0.98 ± 0.02 eV   activation energy 1.35 ± 0.02 eV

NC=C=[C:1]([OH:2])[S:3]CO>>NC=C=[C:1]=[O:2].OC[SH:3]
broken C1–S3, O2–H4; formed S3–H4
reaction energy 0.15 ± 0.02 eV   activation energy 1.82 ± 0.02 eV

NC=C=C(O)[S:1][CH2:2][OH:3]>>NC=C=C(O)[SH:1].[CH2:2]=[O:3]
broken S1–C2, O3–H4; formed S1–H4
reaction energy 0.89 ± 0.02 eV   activation energy 2.12 ± 0.02 eV

C#C/C=C/[NH:2]C[NH2:1]>>C#C/C=C/[N-:2]C[NH3+:1]
broken N2–H3; formed N1–H3
reaction energy 1.83 ± 0.02 eV   activation energy 2.09 ± 0.02 eV

C#C/C=C/[NH:3][CH2:2][NH2:1]>>C#C/C=C/[N:3]=[CH2:2].[NH3:1]
broken N1–C2, N3–H4; formed N1–H4
reaction energy 0.66 ± 0.02 eV   activation energy 2.23 ± 0.02 eV

C(/C=C/[NH:3][CH2:2][NH2:1])#[CH:4]>>C(=CC=[NH:3])=[CH2:4].[NH:1]=[CH2:2]
broken N1–H5, C2–N3; formed C4–H5
reaction energy 0.76 ± 0.02 eV   activation energy 2.42 ± 0.02 eV

C#C/[CH:2]=C/[NH:1]CN>>C#C[CH2:2]/C=[N:1]/CN
broken N1–H3; formed C2–H3
reaction energy 0.05 ± 0.02 eV   activation energy 2.69 ± 0.02 eV

C#C/C=C/[NH:3][CH2:2][NH2:1]>>C#C/C=C/[NH2:3].[NH:1]=[CH2:2]
broken N1–H4, C2–N3; formed N3–H4
reaction energy 0.84 ± 0.02 eV   activation energy 2.83 ± 0.02 eV

C#C/[CH:2]=C/[NH:1]CN>>[CH-]=C=[C:2]=C[NH2+:1]CN
broken C2–H3; formed N1–H3
reaction energy 2.57 ± 0.02 eV   activation energy 2.98 ± 0.02 eV

C[C@H]1OC(=S)[C@H:1]2N[C@@H:2]12>>CC1OC([S-])=[CH:1][NH+]=[CH:2]1
broken C1–C2
reaction energy 0.35 ± 0.03 eV   activation energy 2.12 ± 0.09 eV

C[C@H]1O[C:1](=[S:2])[C@@H]2[C@H]1[NH:3]2>>C[C@H]1O[C@:1]2([SH:2])[C@@H]3[C@H]1[N:3]32
broken N3–H4; formed C1–N3, S2–H4
reaction energy 1.25 ± 0.03 eV   activation energy 3.13 ± 0.03 eV

C[C@@H]1[C@H]2[C@@H]([C:2](=S)[O:1]1)[NH:3]2>>C[C@H]([C@H]1[C@H]2[C:2](=S)[N:3]12)[OH:1]
broken O1–C2, N3–H4; formed O1–H4, C2–N3
reaction energy 1.63 ± 0.02 eV   activation energy 3.14 ± 0.03 eV

C[C@H:1]1OC(=[S:2])[C@H:3]2N[C@@H:4]12>>C[C:1]1=[CH:4]N[CH:3]=C([SH:2])O1
broken C1–H5, C3–C4; formed S2–H5
reaction energy 0.12 ± 0.02 eV   activation energy 3.28 ± 0.02 eV

C[C@@H:1]1[C@@H]2N[C@@H]2[C:3](=S)[O:2]1>>C[C:1]([C@@H]1N[C@@H]1[CH:3]=S)=[O:2]
broken C1–H4, O2–C3; formed C3–H4
reaction energy 0.34 ± 0.02 eV   activation energy 3.76 ± 0.02 eV

CO/[C:1](F)=C/[OH:2].O[S:3][CH:4]1C[O:5]1>>CO[C:1](F)(C=[O:2])[S+:3](O)[CH-:4]C[OH:5]
broken O2–H6, C4–O5; formed C1–S3, H6–O5
reaction energy -0.32 ± 0.03 eV   activation energy 1.22 ± 0.04 eV

C/C=C(/C#C[CH:1]([NH2:2])[Cl:3])CN>>C/C=C(/C#C[CH:1]=[NH:2])CN.[ClH:3]
broken C1–Cl3, N2–H4; formed Cl3–H4
reaction energy 0.59 ± 0.03 eV   activation energy 1.02 ± 0.03 eV

NC(Cl)C#C/C(=C/[CH3:1])C[NH2:2]>>NC(Cl)[C-]=C=C(C=[CH2:1])C[NH3+:2]
broken C1–H3; formed N2–H3
reaction energy 1.93 ± 0.03 eV   activation energy 2.01 ± 0.03 eV

C/C=[C:1](/C#[C:2]C(N)Cl)[CH2:3][NH2:4]>>CC=[C:1]=C=[CH:2]C(N)Cl.[CH2:3]=[NH:4]
broken C1–C3, N4–H5; formed C2–H5
reaction energy 1.43 ± 0.03 eV   activation energy 2.47 ± 0.03 eV

CN(C)C[O:1][NH:2][SH:3]>>CN(C)C[OH:1].[NH:2]=[S:3]
broken O1–N2, S3–H4; formed O1–H4
reaction energy -0.09 ± 0.09 eV   activation energy 1.59 ± 0.02 eV

CN(C)C[O:1][NH:2]S>>CN(C)C[O-:1].[SH+]=[NH:2]
broken O1–N2
reaction energy 1.74 ± 0.09 eV   activation energy 1.87 ± 0.09 eV

CN(C)[CH2:1][O:2][NH:3][SH:4]>>CN(C)[CH2:1][SH:4].[O:2]=[NH:3]
broken C1–O2, N3–S4; formed C1–S4
reaction energy 0.73 ± 0.09 eV   activation energy 2.14 ± 0.02 eV

CN(C)[CH2:1][O:2][NH:3]S>>CN(C)[CH2:1][NH+:3](S)[O-:2]
broken C1–O2; formed C1–N3
reaction energy 0.72 ± 0.02 eV   activation energy 2.23 ± 0.02 eV

CC1(C)C/C(=[CH:1]/C)[S:4][CH2:3][CH2:2]1>>CC(C)(CC([CH2:1]C)=[S:4])[CH:2]=[CH2:3]
broken C2–H5, C3–S4; formed C1–H5
reaction energy 0.93 ± 0.03 eV   activation energy 2.69 ± 0.03 eV

CC1(C)C/C(=C/[CH3:1])[S:3][CH2:2]C1>>CC(C)(CC(C=[CH2:1])=[S:3])C[CH3:2]
broken C1–H4, C2–S3; formed C2–H4
reaction energy 0.83 ± 0.03 eV   activation energy 3.77 ± 0.03 eV

C/C=[C:1]1/CC(C)(C)C[CH2:2][S:3]1>>C/C=[CH:1]/CC(C)(C)C[CH:2]=[S:3]
broken C1–S3, C2–H4; formed C1–H4
reaction energy 1.00 ± 0.03 eV   activation energy 3.88 ± 0.09 eV

CC[C@:1]1(C)[CH2:2][CH2:3][C@@:4]1(C)[C@@H](C)N>>CC(N)[C:4](C)=[CH2:3].CC[C:1](C)=[CH2:2]
broken C1–C4, C2–C3
reaction energy 0.77 ± 0.03 eV   activation energy 2.75 ± 0.09 eV

CC[C@]1(C)CC[C@@:1]1([CH3:2])[C@@H:3](C)N>>CCC1(C)CC[C:1]1=[CH2:2].C[CH2:3]N
broken C1–C3, C2–H4; formed C3–H4
reaction energy 1.10 ± 0.03 eV   activation energy 5.03 ± 0.03 eV